Calculated reactions, lowest barriers found (electronic energies, gas phase; reactants and products apart; closed-shell steps only)

product, reaction energy, barrier (kcal/mol)

Start: C#CNCCl.C/C=N/N=C/C
C=CN(/N=C/C)C(=C)NCCl	-32 ± 1	37 ± 1

---

Start: ClC#CC#CC1=NC1
[C-]#[N+]CC#CC#CCl	-14 ± 1	49 ± 1
ClC1=C=C=C=C2CN12	46 ± 1	67 ± 1
ClC#CC=C=C1C=N1	15 ± 1	94 ± 1

---

Start: C=C1C=CC1F
C=C=C/C=C/F	3 ± 1	36 ± 1
FC1=C[C@@H]2C[C@H]12	17 ± 1	84 ± 2
FCC1=CC=C1	37 ± 1	88 ± 1
CC1=CC=C1F	33 ± 1	89 ± 1
C[C@@]12C=C1[C@@H]2F	41 ± 1	91 ± 1

---

Start: CC[SiH2]C(C)(F)N=O
CC[SiH2]/[N+]([O-])=C(\C)F	-16 ± 1	18 ± 1
CC[SiH2]O/N=C(\C)F	-41 ± 1	26 ± 1
C=C(F)[SiH2]CC.N=O	29 ± 1	51 ± 1
C=C(N=O)[SiH2]CC.F	14 ± 1	62 ± 1

---

Start: COC(S)N=S.O=C(F)F
COC1SSN1C(O)(F)F	-24 ± 2	25 ± 2
CO/C(S)=N/SC(O)(F)F	-39 ± 2	27 ± 2
COC(N=S)SC(O)(F)F	-6 ± 2	43 ± 2

---

Start: C=C(N)C(C)(F)CC
C=C(N)C(=C)CC.F	16 ± 1	54 ± 1
C=C(N)/C(C)=C/C.F	14 ± 1	55 ± 1
CCC(C)(F)C(C)=N	-4 ± 1	63 ± 1
C=C(CC)C(C)=N.F	11 ± 1	70 ± 1
[CH-]=C([NH3+])C(C)(F)CC	67 ± 1	74 ± 1
CC[C@@](C)(F)[C@H]1CN1	17 ± 1	83 ± 1
C=C(N)CC(F)CC	2 ± 1	141 ± 1

---

Start: BrC#CC1CN1
C=[NH+][CH-]C#CBr	13 ± 1	46 ± 1
N=CCC#CBr	-17 ± 1	54 ± 2
BrC1=[C-]C2C[NH+]12	57 ± 1	61 ± 1
C/N=C/C#CBr	-11 ± 1	69 ± 1
N=CC=C=CBr	-24 ± 1	87 ± 2
Br/C=C1\C2CN12	5 ± 1	87 ± 1

---

Start: C[Si]1(C)NC1Cl.NC=C=C=C=S
C[Si]1(C)N[C@@H](Cl)[C@@]1(C#C[S-])C=[NH2+]	-46 ± 1	3 ± 1
C[Si]1(C)NC(Cl)C(=C=C=CN)S1	-82 ± 1	9 ± 1

---

Start: CNCNOC
C=NOC.CN	10 ± 1	57 ± 1
C=NC.CON	19 ± 1	61 ± 1
CNC=N.CO	-31 ± 1	62 ± 1
C=O.CNCN	-21 ± 1	73 ± 1

---

Start: C#CC(C)(C)CBr
C#CCC(C)(C)Br	-3 ± 1	64 ± 1
CC1(C)C/C1=C\Br	4 ± 1	70 ± 2
CC(C)=C=CCBr	-3 ± 1	78 ± 2
C=C1CC1(C)CBr	3 ± 1	102 ± 1
C#CCC(C)CBr	0 ± 1	122 ± 1

---

Start: C=NC=C=C1CCO1
C1#CCCOC/N=C\1	-7 ± 1	46 ± 1
C1#COCCC/N=C\1	0 ± 1	56 ± 1
C=N/C=C/C1=CCO1	-16 ± 1	87 ± 1

---

Start: CC/N=C(/OC)C(C)Cl
C/C=N\C(=C\C)OC.Cl	26 ± 1	59 ± 1
C/C=N/C(=C\C)OC.Cl	20 ± 1	63 ± 1
C.C=N/C(OC)=C(/C)Cl	33 ± 1	83 ± 1
C.C=N/C(OC)=C(\C)Cl	29 ± 1	85 ± 1